Calculated reactions, lowest barriers found (gas phase, electronic energies; reactants and products apart; closed-shell steps only; machine-learned potential, ±0.8 kcal/mol)

product, barrier, reaction energy (kcal/mol)

Start: CC(=O)OC(=O)C[SiH3].CS
CSC(C)(O)OC(=O)C[SiH3]	38.5	-8.6
CSC(O)(C[SiH3])OC(C)=O	39.6	-7.6
C.CSC(=O)OC(=O)C[SiH3]	75.9	-4.5
Start: CC(=O)OC(=O)CCC#N.CO
COC(O)(CCC#N)OC(C)=O	33.0	-12.6
COC(=N)CCC(=O)OC(C)=O	52.7	-13.4
Start: CC(=O)OC(=O)CN(C)C.CO
COC(O)(CN(C)C)OC(C)=O	72.4	-8.2